Lowest calculated barriers found (gas phase, electronic energies; relative to separate molecules; products apart, ions in contact; closed-shell steps only)

# NCC(=O)CCBr
- O=C1CC[NH2+]C1.[Br-]: activation energy 2.18 ± 0.02 eV, energy change -0.15 ± 0.02 eV  (loss of bromide)
- Br.C=CC(=O)CN: activation energy 2.55 ± 0.02 eV, energy change 0.89 ± 0.02 eV  (loss of hydrogen bromide)
- N/C=C(/O)CCBr: activation energy 2.97 ± 0.02 eV, energy change 0.44 ± 0.02 eV  ([1,3] hydrogen shift)
- NC/C(O)=C\CBr: activation energy 2.99 ± 0.02 eV, energy change 0.36 ± 0.02 eV  ([1,3] hydrogen shift)
- C=N.CCBr.[C-]#[O+]: activation energy 3.69 ± 0.02 eV, energy change 1.19 ± 0.02 eV
- C=N.O=CCCBr: activation energy 4.18 ± 0.02 eV, energy change 1.28 ± 0.02 eV
# N/C=C1/CCCC(N)C1(F)F
- N=C[C@H]1CCC[C@H](N)C1(F)F: activation energy 2.86 ± 0.03 eV, energy change -0.10 ± 0.03 eV  ([1,3] hydrogen shift)
- N[C@H]1CCC[C@]2(CN2)C1(F)F: activation energy 3.63 ± 0.03 eV, energy change 0.59 ± 0.03 eV
- N=CC(CCCCN)=C(F)F: activation energy 4.11 ± 0.03 eV, energy change 1.29 ± 0.03 eV
# NC12CNC(=CC1=O)C2
- C=C1C=C([O-])C(=[NH2+])CN1: activation energy 0.50 ± 0.03 eV, energy change -1.56 ± 0.03 eV  (ring opening)
- N=C1C[C@]2(N)C[C@H]1C2=O: activation energy 1.33 ± 0.09 eV, energy change -1.80 ± 0.03 eV  ([1,3] shift of a group)
- NC12C[C-]3C(C1=O)[NH+]3C2: activation energy 1.41 ± 0.09 eV, energy change 0.24 ± 0.03 eV  (ring closure (ring of 3))
- N[C@]12CN[C@@]1(C=C=O)C2: activation energy 1.81 ± 0.09 eV, energy change -0.27 ± 0.03 eV  ([1,3] shift of a group)
- NC1=CC(C=C=O)NC1: activation energy 2.70 ± 0.03 eV, energy change -1.63 ± 0.03 eV
- NC12CN=C(C=C1O)C2: activation energy 3.15 ± 0.03 eV, energy change 0.87 ± 0.03 eV  ([1,5] hydrogen shift)
# CCN(C)[C@H]1C[C@]1(C)O
- CCN(C)C(C)C(C)=O: activation energy 2.82 ± 0.09 eV, energy change -0.82 ± 0.03 eV
- CC[NH+](C)C1[CH-]C1(C)O: activation energy 2.95 ± 0.03 eV, energy change 2.31 ± 0.03 eV  ([1,3] hydrogen shift)
- CCN(C)/C=C/C(C)O: activation energy 2.99 ± 0.03 eV, energy change -0.43 ± 0.03 eV
- C=C.CN[C@H]1C[C@]1(C)O: activation energy 3.21 ± 0.03 eV, energy change 0.98 ± 0.03 eV  (loss of ethylene)
- C=C(O)C(C)N(C)CC: activation energy 3.29 ± 0.09 eV, energy change -0.27 ± 0.03 eV
- CCN(C)C1=C(C)C1.O: activation energy 3.86 ± 0.03 eV, energy change 1.38 ± 0.03 eV  (loss of water)
# CO[C@H]1C(CCl)=C[C@@H]1C
- C/C=C/C(=C/OC)CCl: activation energy 1.17 ± 0.03 eV, energy change -0.48 ± 0.03 eV  (ring opening)
- C=O.CC1C=C(CCl)C1: activation energy 2.28 ± 0.03 eV, energy change 0.51 ± 0.03 eV  (loss of formaldehyde)
- CO[C@H]1[C@]2(CCl)C[C@]12C: activation energy 3.52 ± 0.09 eV, energy change 0.64 ± 0.03 eV
# C/C=C\F.NC1=CSCO1
- C[C@H](CF)[C@H]1SCOC1=N: activation energy 1.39 ± 0.03 eV, energy change -1.47 ± 0.03 eV  (addition)
- CC[C@H](F)[C@H]1SCOC1=N: activation energy 1.51 ± 0.03 eV, energy change -1.47 ± 0.03 eV  (addition)
- C=C[C@H](F)[C@@]1(N)CSCO1: activation energy 1.83 ± 0.03 eV, energy change -1.02 ± 0.03 eV  (addition)
# CC(=N)C(C[SiH3])C(C)=O
- CC(=N)[C@H]1C[SiH2]O[C@H]1C: activation energy 1.99 ± 0.03 eV, energy change -1.35 ± 0.03 eV
- CC(=N)[C@H]1C[SiH2]O[C@@H]1C: activation energy 2.04 ± 0.03 eV, energy change -1.40 ± 0.03 eV
- CC(=O)[C@H]1C[SiH2]N[C@H]1C: activation energy 2.39 ± 0.03 eV, energy change -1.20 ± 0.03 eV
- CC(=O)/C(C[SiH3])=C(/C)N: activation energy 2.41 ± 0.03 eV, energy change -0.30 ± 0.03 eV  ([1,3] hydrogen shift)
- CC(=N)/C(C[SiH3])=C(/C)O: activation energy 2.80 ± 0.03 eV, energy change 0.40 ± 0.03 eV  ([1,3] hydrogen shift)
- CC(=N)/C(C[SiH3])=C(\C)O: activation energy 2.94 ± 0.03 eV, energy change 0.39 ± 0.03 eV  ([1,3] hydrogen shift)
- CC#N.CC(=O)CC[SiH3]: activation energy 3.94 ± 0.03 eV, energy change 0.24 ± 0.03 eV
- C.CC(=O)C(C#N)C[SiH3]: activation energy 4.36 ± 0.03 eV, energy change 0.30 ± 0.03 eV  (loss of methane)
# C/C(=C\CNS)CN
- C=CC(=C)CN.NS: activation energy 2.61 ± 0.02 eV, energy change 0.70 ± 0.02 eV
- C/C(=C\C=N)CN.S: activation energy 3.22 ± 0.03 eV, energy change -0.01 ± 0.02 eV  (loss of hydrogen sulfide)
- C=C(C)CN.C=NS: activation energy 4.34 ± 0.02 eV, energy change 0.79 ± 0.02 eV
# C=CC(=C)[C@H](C=C)[C@H](C)SC
- C=C/C=C(/C)C=C.C=CSC: activation energy 2.54 ± 0.03 eV, energy change 0.63 ± 0.03 eV
- CS[C@@H](C)[C@@H]1C2=CCC[C@@H]1C2: activation energy 2.80 ± 0.03 eV, energy change 1.42 ± 0.03 eV
- C=CC(=C)C(C=C)CC.C=S: activation energy 3.37 ± 0.09 eV, energy change 1.09 ± 0.03 eV
- C=C/C(C)=C(/C=C)C(C)SC: activation energy 3.37 ± 0.04 eV, energy change -0.19 ± 0.03 eV  ([1,3] hydrogen shift)
- C=C[C@H]1C(=C)CCCS[C@H]1C: activation energy 4.40 ± 0.03 eV, energy change -0.79 ± 0.03 eV
# C=C1OCCN/C1=C(/S)CC
- CCC(=S)C1=C(C)OCCN1: activation energy 0.81 ± 0.03 eV, energy change -0.39 ± 0.03 eV  ([1,5] hydrogen shift)
- C=COC(=C)C(=N)C(S)CC: activation energy 3.03 ± 0.09 eV, energy change 0.33 ± 0.03 eV
# CC/C(N)=N\F
- CCC(=N)NF: activation energy 2.18 ± 0.02 eV, energy change 0.44 ± 0.02 eV  ([1,3] hydrogen shift)
- CC/C(F)=N\N: activation energy 2.94 ± 0.02 eV, energy change -0.65 ± 0.02 eV
- CC1N=C1N.F: activation energy 3.13 ± 0.09 eV, energy change -0.16 ± 0.02 eV  (loss of hydrogen fluoride)
- F.NC1=NCC1: activation energy 3.33 ± 0.09 eV, energy change -0.72 ± 0.02 eV  (loss of hydrogen fluoride)
- C/C=C(/[NH3+])[N-]F: activation energy 3.36 ± 0.02 eV, energy change 2.44 ± 0.02 eV  ([1,3] hydrogen shift)
- C/C=C(\[NH3+])[N-]F: activation energy 3.49 ± 0.02 eV, energy change 2.46 ± 0.02 eV  ([1,3] hydrogen shift)
- CCF.N#CN: activation energy 3.74 ± 0.02 eV, energy change -0.93 ± 0.02 eV
# CC[C@H](C)[C@@](C)(S)SC
- CCC(C)C(C)=S.CS: activation energy 1.64 ± 0.03 eV, energy change 0.71 ± 0.03 eV  (loss of methanethiol)
- CCCC.CSC(C)=S: activation energy 3.36 ± 0.03 eV, energy change 0.40 ± 0.03 eV
- C.CCC(C)C(=S)SC: activation energy 3.63 ± 0.09 eV, energy change 0.18 ± 0.03 eV  (loss of methane)